Lowest calculated barriers found (gas phase, electronic energies; products apart)

{"reactant": "CC#CCC(=S)Br", "reactions_kj_mol": [{"product": "Br.CC#CC=C=S", "barrier": 188, "reaction_energy": 87, "error": 2, "type": "loss of hydrogen bromide"}, {"product": "Cc1ccc(Br)s1", "barrier": 190, "reaction_energy": -186, "error": 2}, {"product": "C=C=C1CC1(S)Br", "barrier": 208, "reaction_energy": 101, "error": 2}, {"product": "CC1=C=CC(Br)S1", "barrier": 228, "reaction_energy": 104, "error": 9}, {"product": "CC#C/C=C(/S)Br", "barrier": 233, "reaction_energy": 8, "error": 2, "type": "[1,3] hydrogen shift"}, {"product": "C=C=C(C)C(=S)Br", "barrier": 248, "reaction_energy": -15, "error": 2, "type": "[1,3] shift of a group"}, {"product": "CC1=CC1C(=S)Br", "barrier": 263, "reaction_energy": 51, "error": 2}]}
{"reactant": "CCOC(O)=C=CCl", "reactions_kj_mol": [{"product": "CCOC(=O)/C=C\\Cl", "barrier": 141, "reaction_energy": -162, "error": 2, "type": "[1,3] hydrogen shift"}, {"product": "CCOC(=O)/C=C/Cl", "barrier": 151, "reaction_energy": -176, "error": 2, "type": "[1,3] hydrogen shift"}, {"product": "C=C.O=C(O)/C=C/Cl", "barrier": 157, "reaction_energy": -98, "error": 2, "type": "loss of ethylene"}, {"product": "C=C.O=C(O)/C=C\\Cl", "barrier": 158, "reaction_energy": -85, "error": 2, "type": "loss of ethylene"}, {"product": "CCO.O=C=C=CCl", "barrier": 190, "reaction_energy": 55, "error": 2, "type": "loss of ethanol"}]}
{"reactant": "CN(CC(Cl)CCO)OBr", "reactions_kj_mol": [{"product": "Br.C=[N+]([O-])CC(Cl)CCO", "barrier": 80, "reaction_energy": -8, "error": 3, "type": "loss of hydrogen bromide"}, {"product": "C/N=C\\C(Cl)CCO.OBr", "barrier": 276, "reaction_energy": -14, "error": 3}, {"product": "C=CC(Cl)CN(C)OBr.O", "barrier": 301, "reaction_energy": 63, "error": 3, "type": "loss of water"}]}
{"reactant": "CSN=C=C=CC1(O)NO1", "reactions_kj_mol": [{"product": "C/[S+]=N/C#C/C=C(\\O)N[O-]", "barrier": 128, "reaction_energy": -55, "error": 3, "type": "ring opening"}, {"product": "C/[S+]=N/C#C/C=C(/O)N[O-]", "barrier": 143, "reaction_energy": -56, "error": 9, "type": "ring opening"}, {"product": "C#C/C(=N\\SC)OC(=N)O", "barrier": 147, "reaction_energy": -230, "error": 3}, {"product": "CSN=C=C=COC(=N)O", "barrier": 171, "reaction_energy": -197, "error": 9}, {"product": "CSN=C=C=CC(=O)NO", "barrier": 178, "reaction_energy": -93, "error": 3}]}
{"reactant": "C[C@H]1[SiH2]N[C@@](C)(N)[C@]1(C)F", "reactions_kj_mol": [{"product": "CC(=N)[C@](C)(F)[C@@H](C)[SiH2]N", "barrier": 212, "reaction_energy": 23, "error": 3}, {"product": "CC1=N[SiH2][C@H](C)[C@@]1(C)F.N", "barrier": 228, "reaction_energy": 61, "error": 3, "type": "loss of ammonia"}, {"product": "C=C1N[SiH2][C@H](C)[C@@]1(C)F.N", "barrier": 298, "reaction_energy": 61, "error": 3, "type": "loss of ammonia"}, {"product": "CC[C@@](C)(F)[C@](C)(N)N=[SiH2]", "barrier": 401, "reaction_energy": 182, "error": 3}]}
{"reactant": "CO[C@]1(C)O[C@@H]1C", "reactions_kj_mol": [{"product": "COC(C)C(C)=O", "barrier": 212, "reaction_energy": -73, "error": 1}, {"product": "C=C(OC)C(C)O", "barrier": 224, "reaction_energy": -30, "error": 1}, {"product": "C=CC(C)(O)OC", "barrier": 248, "reaction_energy": -39, "error": 1}, {"product": "C[C@@H](O)[C@@]1(C)CO1", "barrier": 306, "reaction_energy": -24, "error": 1}]}